Calculated relative energies of isomers, kJ/mol (gas phase, no zero-point energy; best shapes found; from a machine-learned potential, ±2 kJ/mol)

| isomer | energy |
|---|---|
| C/C(=C\O)C([SiH3])=S | 0 |
| CC(=C=S)C(O)[SiH3] | 61 |
| C[C@]1(C=S)[SiH2][C@H]1O | 81 |
| C[C@]1(C=S)[SiH2][C@@H]1O | 84 |
| CC1=C(S)OC1[SiH3] | 93 |